Reactions found by calculation (gas phase, electronic energies; relative to the pair in contact; products in contact)

N#CC[CH:1]=C=O.[O+]#C[CH3:2]>>N#CC[CH2:1]C#[O+].O=C=[CH2:2]
broken C2–H3; formed C1–H3
reaction energy 65 ± 3 kJ/mol, activation energy 106 ± 3 kJ/mol

O=C=[CH:1]C[C:2]#[N:3].[CH3:4][C:5]#[O+:6]>>[O+]#C[C@H:1]1C[C@H:2]1/[N:3]=[C:5]1\[CH2:4][O:6]1
broken C4–H7; formed C1–C2, C2–H7, N3–C5, C4–O6
reaction energy 145 ± 3 kJ/mol, activation energy 303 ± 3 kJ/mol

C[C:5]#[O+:6].O=[C:2]=[CH:1]C[C:3]#[N:4]>>C[C:5]1=[N:4][C@@:3]2([C:2]#[O+])C[C@H:1]2[O:6]1
broken C1–C2; formed C1–C3, C1–O6, C2–C3, N4–C5
reaction energy 29 ± 3 kJ/mol, activation energy 354 ± 9 kJ/mol

C[C:2]#[O+:3].N#CC[CH:1]=C=O>>C/[CH:2]=[O+:3]/[C:1](=C=O)CC#N
broken C1–H4; formed C1–O3, H4–C2
reaction energy 125 ± 3 kJ/mol, activation energy 398 ± 9 kJ/mol

* * *

O=C=[CH:1]CCl.[NH4+:2]>>[NH3:2].[O+]#C[CH2:1]CCl
broken N2–H3; formed C1–H3
reaction energy 44 ± 2 kJ/mol, activation energy 47 ± 2 kJ/mol

ClCC=[C:1]=[O:2].[NH4+:3]>>ClC/C=[C:1](/[OH:2])[NH3+:3]
broken N3–H4; formed C1–N3, O2–H4
reaction energy -15 ± 2 kJ/mol, activation energy 200 ± 2 kJ/mol

ClCC=[C:1]=[O:2].[NH4+:3]>>ClC/C=[C:1](\[OH:2])[NH3+:3]
broken N3–H4; formed C1–N3, O2–H4
reaction energy -6 ± 2 kJ/mol, activation energy 204 ± 2 kJ/mol

* * *

CN(C)C[CH:1]=C=O.[NH4+:2]>>CN(C)C[CH2:1]C#[O+].[NH3:2]
broken N2–H3; formed C1–H3
reaction energy -4 ± 2 kJ/mol, activation energy 14 ± 2 kJ/mol

CN(CC=[C:1]=[O:2])[CH3:3].[NH4+:4]>>C[N+](C/C=[CH:1]/[OH:2])=[CH2:3].[NH3:4]
broken C3–H5, N4–H6; formed C1–H5, O2–H6
reaction energy -81 ± 2 kJ/mol, activation energy 54 ± 3 kJ/mol